Calculated reactions, lowest barriers found (gas phase, no zero-point energy; reactants and products apart)

CN/C=C(/[O-])C(Cl)=[N+]=N
- C/N=C/C(=O)C(Cl)N=N: barrier 66 ± 3 kJ/mol   ΔE -99 ± 3 kJ/mol
- CN[C@H]1C(=O)[C@]1(Cl)N=N: barrier 72 ± 3 kJ/mol   ΔE +26 ± 3 kJ/mol

* * *

C=C1CPCCS1
- C=CPCC(C)=S: barrier 204 ± 2 kJ/mol   ΔE +67 ± 2 kJ/mol
- C1CC2(CP1)CS2: barrier 301 ± 9 kJ/mol   ΔE -6 ± 2 kJ/mol
- C=C1[CH-]PCC[SH+]1: barrier 322 ± 2 kJ/mol   ΔE +283 ± 2 kJ/mol
- C=C.S=C1CPC1: barrier 323 ± 9 kJ/mol   ΔE +157 ± 2 kJ/mol

* * *

NN1C/C1=C/O.O=C/C=C1/CS1
- NN1C[C@]1(C=O)[C@@H](C=O)[C@H]1CS1: barrier 111 ± 4 kJ/mol   ΔE -207 ± 4 kJ/mol

* * *

CC1CSCC2=CB21
- C=C=CB1SCC1C: barrier 174 ± 3 kJ/mol   ΔE -101 ± 2 kJ/mol
- CC1C[S+]=CC2=C[BH-]21: barrier 186 ± 2 kJ/mol   ΔE +13 ± 2 kJ/mol
- C[C@H]1B=C[C@]2(CS2)C1: barrier 247 ± 2 kJ/mol   ΔE +69 ± 2 kJ/mol
- C=C1CB1C(C)C=S: barrier 297 ± 2 kJ/mol   ΔE +82 ± 2 kJ/mol
- C=C(C)B1C=C1CS: barrier 302 ± 2 kJ/mol   ΔE -11 ± 2 kJ/mol

* * *

CC(=O)C[Si](C)(C)Cl
- C=C(C)O[Si](C)(C)Cl: barrier 138 ± 2 kJ/mol   ΔE -46 ± 2 kJ/mol
- C=C(O)C[Si](C)(C)Cl: barrier 288 ± 2 kJ/mol   ΔE +54 ± 2 kJ/mol
- CC(=O)C=[Si](C)C.Cl: barrier 306 ± 2 kJ/mol   ΔE +306 ± 2 kJ/mol
- C=C=O.C[Si](C)(C)Cl: barrier 322 ± 2 kJ/mol   ΔE +120 ± 2 kJ/mol
- C=[Si](C)CC(C)=O.Cl: barrier 335 ± 2 kJ/mol   ΔE +345 ± 2 kJ/mol
- C.C[Si](C)(Cl)C=C=O: barrier 376 ± 2 kJ/mol   ΔE +85 ± 2 kJ/mol

* * *

N/C(CF)=N/SS
- N/C(CF)=[NH+]/S[S-]: barrier 123 ± 2 kJ/mol   ΔE +48 ± 2 kJ/mol
- N=C(CF)NSS: barrier 178 ± 2 kJ/mol   ΔE -6 ± 2 kJ/mol

* * *

C=C[C@H]1C[C@H]1C(=C)C
- CC1=CCC=CCC1: barrier 89 ± 2 kJ/mol   ΔE -92 ± 1 kJ/mol
- C=C1CCC[C@H]2C[C@@H]12: barrier 222 ± 1 kJ/mol   ΔE -73 ± 1 kJ/mol
- C=C/C=C\C=C(C)C: barrier 231 ± 9 kJ/mol   ΔE -56 ± 1 kJ/mol

* * *

CCC(C)(Cl)/N=C(/O)CF
- CCC(C)(Cl)NC(=O)CF: barrier 137 ± 3 kJ/mol   ΔE -70 ± 3 kJ/mol
- C=C(CC)/N=C(/O)CF.Cl: barrier 144 ± 3 kJ/mol   ΔE +72 ± 3 kJ/mol
- CC/C(C)=N\C(O)=C\F.Cl: barrier 164 ± 3 kJ/mol   ΔE +96 ± 3 kJ/mol
- C/C(Cl)=N\C(O)CF.C=C: barrier 287 ± 3 kJ/mol   ΔE +140 ± 3 kJ/mol